Easiest reactions found, calculated (electronic energies, gas phase; products apart)

NN1C[C@H](F)O[C@]1(N)S

| product | reaction energy (kcal/mol) | barrier (kcal/mol) | kind |
|---|---|---|---|
| N=C1OC(F)CN1N.S | 6.9 ± 0.7 | 24.8 ± 0.7 | loss of hydrogen sulfide |
| NC(=S)N(N)CC(O)F | -14.1 ± 0.7 | 32.5 ± 0.6 |  |
| NN1C[C@H](F)O[C@]1([NH3+])[S-] | 21.3 ± 0.6 | 35.1 ± 0.6 | [1,3] hydrogen shift |
| N=C(S)N(N)CC(O)F | 5.2 ± 0.6 | 56.0 ± 0.7 |  |
| NNCC(F)OC(N)=S | 0.1 ± 0.6 | 70.7 ± 0.6 |  |

---

O=C=C=C=C=NC1CC1=O

| product | reaction energy (kcal/mol) | barrier (kcal/mol) | kind |
|---|---|---|---|
| C=CN=C=C=C=C=O.[C-]#[O+] | -23.0 ± 2.1 | 13.3 ± 2.1 | retro-[2+1] cycloaddition |
| O=C=CC#C/N=C1/CC1=O | -7.9 ± 2.1 | 65.2 ± 2.1 | [1,5] hydrogen shift |
| O=CC1=C=C1/N=C1/CC1=O | 33.5 ± 2.1 | 75.8 ± 2.1 |  |